[1,6] hydrogen shift, calculated (electronic energies, gas phase; closed-shell steps only; ±0.7 kcal/mol)

(reaction energy, barrier; kcal/mol)
- C=CN(C#CC)C(Br)C=O → C=C=[C-]/[N+](=C\C)C(Br)C=O: 36.8, 66.9
- C/C=C\SC#C/C(F)=C/C → C=C\C=[S+]/[C-]=C/C(F)=C/C: 27.8, 38.3
- C#COC1=C(N)CCC1 → C=[C-]/[O+]=C1/CCCC1=N: 26.6, 41.5
- N=C(O)BC#CCS → N/C(O)=[BH-]\C#CC=[SH+]: 6.8, 53.4